Computed reactions, easiest found (electronic energies, gas phase; products apart; machine-learned potential)

reaction, barrier, reaction energy (eV)
C[C@@]12CC[C@@H](C1)O2 >> C=C(C)CCC=O  2.24 ± 0.02  -0.33 ± 0.01
C[C@@]12CC[C@@H](C1)O2 >> C=CCCC(C)=O  2.39 ± 0.02  -0.51 ± 0.01
C[C@@]12CC[C@@H](C1)O2 >> CC1(O)CC=CC1  3.05 ± 0.01  -0.73 ± 0.01
C[C@@]12CC[C@@H](C1)O2 >> CC1=CC(O)CC1  3.40 ± 0.01  -0.72 ± 0.01
C[C@@]12CC[C@@H](C1)O2 >> C=C1CC(CC)O1  4.41 ± 0.01  0.23 ± 0.01
C/N=N\SC[C@@H](N)[C@@H](C)S >> CSC[C@@H](N)[C@@H](C)S.N#N  1.67 ± 0.09  -2.31 ± 0.03
C/N=N\SC[C@@H](N)[C@@H](C)S >> CNNSCC(=N)C(C)S  2.16 ± 0.03  0.32 ± 0.03
C/N=N\SC[C@@H](N)[C@@H](C)S >> C/N=N\SC/C=C(\C)S.N  3.01 ± 0.03  0.68 ± 0.03
C/N=N\SC[C@@H](N)[C@@H](C)S >> C=CC(N)CS/N=N\C.S  3.17 ± 0.03  1.02 ± 0.03
C[C@@H](F)[C@@](C)(O)N(C)C >> CC(=O)C(C)F.CNC  1.54 ± 0.03  0.48 ± 0.03
C[C@@H](F)[C@@](C)(O)N(C)C >> C/C(F)=C(\C)N(C)C.O  2.49 ± 0.03  0.82 ± 0.03
C[C@@H](F)[C@@](C)(O)N(C)C >> C=CC(C)(O)N(C)C.F  2.83 ± 0.03  0.73 ± 0.03
C[C@@H](F)[C@@](C)(O)N(C)C >> CC(=O)N(C)C.CCF  3.12 ± 0.03  -0.10 ± 0.03
C[C@@H](F)[C@@](C)(O)N(C)C >> CN(C)C(C)(C)C(O)F  4.20 ± 0.03  -0.14 ± 0.03
C[C@@H](F)[C@@](C)(O)N(C)C >> C/N=C(\C)C(C)F.CO  4.26 ± 0.03  0.81 ± 0.03
C=C(N)C(N)OC >> C/C(N)=C/N.C=O  2.05 ± 0.02  0.54 ± 0.02
C=C(N)C(N)OC >> COC(N)C(C)=N  2.88 ± 0.02  -0.12 ± 0.02